Computed reactions and their energies (gas phase, electronic energies; products apart; closed-shell steps only; from a machine-learned potential, ±0.02 eV)

BrC1=NCOCC1

| product | reaction energy (eV) | kind |
|---|---|---|
| C=NC(=C)Br.C=O | 1.84 | retro-[4+2] cycloaddition |
| C=C/C(Br)=N\CO | 0.64 |  |
| C=NC(Br)CC=O | 0.34 |  |
| BrCC1=NCOC1 | 0.05 |  |

---

CCC(C=S)(C=S)NSC

| product | reaction energy (eV) | kind |
|---|---|---|
| CC[C@@]1(NSC)S[C@@H]1C=S | -0.31 |  |
| C=C.CSN/C(C=S)=C\S | 0.82 | loss of ethylene |
| C=S.CCC(N)(C=S)C=S | 0.74 |  |